Isomers by computed energy, kcal/mol (gas phase, no zero-point energy; best shapes found; ±0.6 kcal/mol)

C[C@H](Br)[C@@](C)(Br)P1CC1 < C[C@H](Br)[C@@H](CBr)P1CC1 < CC(C)C(Br)(Br)P1CC1 < C=CP[C@](C)(Br)[C@H](C)Br
0.0, 1.8, 3.6, 5.2